Lowest calculated barriers found (gas phase, electronic energies; products apart; closed-shell steps only; from a machine-learned potential)

Reactant: O=C1SC[C@H]2CSN[C@H]1N2
Product: C=C1CSC(=O)C([NH2+][S-])N1
Barrier: 33.2 ± 0.8 kcal/mol
Reaction energy: -8.7 ± 0.7 kcal/mol

Reactant: O=C1SC[C@H]2CSN[C@H]1N2
Product: N=[S+]CC1CSC([O-])=CN1
Barrier: 50.6 ± 0.7 kcal/mol
Reaction energy: +11.3 ± 2.1 kcal/mol

Reactant: O=C1SC[C@H]2CSN[C@H]1N2
Product: C=C1CSNC(C(=O)S)N1
Barrier: 56.1 ± 0.8 kcal/mol
Reaction energy: -19.5 ± 0.7 kcal/mol

Reactant: O=C1SC[C@H]2CSN[C@H]1N2
Product: C=C1CSNC(C(O)=S)N1
Barrier: 63.3 ± 0.7 kcal/mol
Reaction energy: -15.8 ± 0.7 kcal/mol

Reactant: O=C1SC[C@H]2CSN[C@H]1N2
Product: O=C1SC[C@H]2CS[N-][C@H]1[NH2+]2
Barrier: 63.6 ± 0.7 kcal/mol
Reaction energy: +42.1 ± 0.7 kcal/mol

Reactant: O=C1SC[C@H]2CSN[C@H]1N2
Product: O[C@]12SC[C@H]3CSN1[C@H]2N3
Barrier: 66.5 ± 2.2 kcal/mol
Reaction energy: +59.6 ± 0.7 kcal/mol

Reactant: O=C1SC[C@H]2CSN[C@H]1N2
Product: O[C@@]12SC[C@H]3CSN[C@H]1N32
Barrier: 71.3 ± 0.7 kcal/mol
Reaction energy: +23.8 ± 0.7 kcal/mol


Reactant: C=CC[C@H]1NN(C)[C@@H]1C
Product: C=CCC1N=[N+](C)[C-]1C.[H][H]
Barrier: 67.6 ± 0.6 kcal/mol
Reaction energy: +50.1 ± 0.6 kcal/mol


Reactant: COC[C@]1(N)NC=NN[C@@H]1N
Product: COC[C@]1([NH3+])N=C[N-]N[C@@H]1N
Barrier: 43.4 ± 0.8 kcal/mol
Reaction energy: +26.3 ± 0.8 kcal/mol

Reactant: COC[C@]1(N)NC=NN[C@@H]1N
Product: COCC1(N)C=NN=CN1.N
Barrier: 57.1 ± 0.8 kcal/mol
Reaction energy: +17.1 ± 0.8 kcal/mol

Reactant: COC[C@]1(N)NC=NN[C@@H]1N
Product: COC/C(N)=C\N.N=CN=N
Barrier: 58.5 ± 0.9 kcal/mol
Reaction energy: +49.0 ± 0.8 kcal/mol

Reactant: COC[C@]1(N)NC=NN[C@@H]1N
Product: COC[C@]1(N)NC=[NH+][N-][C@@H]1N
Barrier: 69.9 ± 0.8 kcal/mol
Reaction energy: +23.5 ± 0.8 kcal/mol

Reactant: COC[C@]1(N)NC=NN[C@@H]1N
Product: COC[C@]1(N)N[C]NN[C@@H]1N
Barrier: 71.8 ± 0.8 kcal/mol
Reaction energy: +26.9 ± 0.8 kcal/mol

Reactant: COC[C@]1(N)NC=NN[C@@H]1N
Product: CO[CH-][C@]1([NH3+])NC=NN[C@@H]1N
Barrier: 78.5 ± 0.8 kcal/mol
Reaction energy: +65.1 ± 0.8 kcal/mol


Reactant: CC[C@](C)(O)[Si@H](C)N
Product: C=C(CC)[SiH](C)N.O
Barrier: 63.8 ± 0.6 kcal/mol
Reaction energy: +10.5 ± 0.6 kcal/mol

Reactant: CC[C@](C)(O)[Si@H](C)N
Product: CCC(C)O.C[SiH]=N
Barrier: 86.2 ± 0.6 kcal/mol
Reaction energy: +46.5 ± 0.6 kcal/mol

Reactant: CC[C@](C)(O)[Si@H](C)N
Product: C.CCC(=O)[SiH](C)N
Barrier: 87.1 ± 0.6 kcal/mol
Reaction energy: +9.6 ± 0.6 kcal/mol

Reactant: CC[C@](C)(O)[Si@H](C)N
Product: CC.CC(=O)[SiH](C)N
Barrier: 87.7 ± 0.6 kcal/mol
Reaction energy: +12.7 ± 0.6 kcal/mol


Reactant: CCN([C@H](C)Cl)[C@](C)(N)O
Product: C=CN(CC)C(C)(N)O.Cl
Barrier: 23.0 ± 0.7 kcal/mol
Reaction energy: +20.1 ± 0.7 kcal/mol

Reactant: CCN([C@H](C)Cl)[C@](C)(N)O
Product: CCN(C(C)=O)C(C)Cl.N
Barrier: 39.0 ± 0.7 kcal/mol
Reaction energy: -6.1 ± 0.7 kcal/mol

Reactant: CCN([C@H](C)Cl)[C@](C)(N)O
Product: CC(N)=O.CCNC(C)Cl
Barrier: 39.9 ± 0.7 kcal/mol
Reaction energy: -6.8 ± 0.7 kcal/mol

Reactant: CCN([C@H](C)Cl)[C@](C)(N)O
Product: C=C(N)N(CC)C(C)Cl.O
Barrier: 44.2 ± 0.7 kcal/mol
Reaction energy: +14.1 ± 0.7 kcal/mol

Reactant: CCN([C@H](C)Cl)[C@](C)(N)O
Product: CC(=N)O.CCNC(C)Cl
Barrier: 55.8 ± 0.7 kcal/mol
Reaction energy: +3.7 ± 0.7 kcal/mol

Reactant: CCN([C@H](C)Cl)[C@](C)(N)O
Product: C=C.C[C@H](Cl)N[C@](C)(N)O
Barrier: 76.5 ± 0.7 kcal/mol
Reaction energy: +15.6 ± 0.7 kcal/mol


Reactant: CS[C@]1(Br)CN[C@@H](F)S1
Product: C[S+](Br)[C-]1CNC(F)S1
Barrier: 28.2 ± 0.6 kcal/mol
Reaction energy: +19.9 ± 0.6 kcal/mol

Reactant: CS[C@]1(Br)CN[C@@H](F)S1
Product: CSC1(Br)CN=CS1.F
Barrier: 38.4 ± 0.7 kcal/mol
Reaction energy: +6.3 ± 0.6 kcal/mol

Reactant: CS[C@]1(Br)CN[C@@H](F)S1
Product: CSC(S)(Br)C/N=C\F
Barrier: 48.0 ± 0.6 kcal/mol
Reaction energy: +11.7 ± 0.6 kcal/mol

Reactant: CS[C@]1(Br)CN[C@@H](F)S1
Product: C[C@]1(SBr)CN[C@@H](F)S1
Barrier: 53.6 ± 0.6 kcal/mol
Reaction energy: -7.0 ± 0.6 kcal/mol


Reactant: C/N=N\PC(N)OC
Product: CNN=P.COC=N
Barrier: 31.1 ± 0.6 kcal/mol
Reaction energy: +3.3 ± 0.6 kcal/mol

Reactant: C/N=N\PC(N)OC
Product: C/N=N\P=C/N.CO
Barrier: 39.3 ± 0.6 kcal/mol
Reaction energy: +4.2 ± 0.6 kcal/mol


Reactant: NN1C=CC=CC1
Product: C=C/C=C\C=N\N
Barrier: 28.6 ± 0.5 kcal/mol
Reaction energy: +4.7 ± 0.5 kcal/mol

Reactant: NN1C=CC=CC1
Product: NC1C=CC=NC1
Barrier: 44.5 ± 2.1 kcal/mol
Reaction energy: -21.1 ± 0.5 kcal/mol

Reactant: NN1C=CC=CC1
Product: N.c1ccncc1
Barrier: 58.3 ± 0.5 kcal/mol
Reaction energy: -39.3 ± 0.5 kcal/mol

Reactant: NN1C=CC=CC1
Product: N=[N+]1[CH-]C=CCC1
Barrier: 64.0 ± 2.1 kcal/mol
Reaction energy: +10.2 ± 0.5 kcal/mol

Reactant: NN1C=CC=CC1
Product: C1=CCN2NC2C1
Barrier: 78.0 ± 0.5 kcal/mol
Reaction energy: +10.4 ± 0.5 kcal/mol

Reactant: NN1C=CC=CC1
Product: [NH3+]N1C=C[C-]=CC1
Barrier: 95.9 ± 0.5 kcal/mol
Reaction energy: +86.5 ± 0.5 kcal/mol